Computed reactions, easiest found (gas phase, electronic energies; products apart; ±2 kJ/mol)

Start: COC(=O)CC(=O)CC(=O)OC

| product | barrier (kJ/mol) | reaction energy (kJ/mol) |
|---|---|---|
| COC1=CC(=O)CC(O)(OC)O1 | 159 | 103 |
| COC(=O)/C=C(/O)CC(=O)OC | 255 | 13 |
| COC(=O)CC(=O)/C=C(\O)OC | 278 | 30 |
| CO.COC(=O)CC(=O)C=C=O | 286 | 147 |
| C=O.COC(=O)CC(=O)CC=O | 331 | 151 |
| COC(=O)C=C=O.COC(C)=O | 374 | 89 |